Calculated reactions and barriers (gas phase, electronic energies; products apart; from a machine-learned potential, ±0.5 kcal/mol)

c1coc([CH:4]2[CH2:1]O[O:2][O:3]2)c1 → [O+](=[CH2:1])[O-:2].c1coc([CH:4]=[O:3])c1 (retro-[3+2] cycloaddition): broken C1–C4, O2–O3; Ea = 16 kcal/mol, ΔE 0 kcal/mol

N[CH:4]1O[O:3][O:2][CH2:1]1 → [CH2:1]=[O:2].[NH2+]=[CH:4]O[O-:3] (retro-[3+2] cycloaddition): broken C1–C4, O2–O3; Ea = 19 kcal/mol, ΔE -15 kcal/mol

F[CH:4]1[CH2:1]O[O:2][O:3]1 → F[CH:4]=[O:3].[O+](=[CH2:1])[O-:2] (retro-[3+2] cycloaddition): broken C1–C4, O2–O3; Ea = 13 kcal/mol, ΔE -7 kcal/mol